Calculated reactions (gas phase, no zero-point energy; reactants and products apart)

C[C@H]1C[C@:1]2(Br)[C@@H:2](S)[N:3]2[S:4]1>>CC(C/[C:1](Br)=[N:3]/[CH:2]=[SH+])[S-:4]
broken C1-C2, N3-S4
ΔE 20.4 ± 0.6 kcal/mol   barrier 40.6 ± 0.7 kcal/mol

C[C@H]1C[C@@:1]2(Br)N(S1)[C@@H:2]2[SH:3]>>C[C@H]1C[C@@H:1](Br)N([CH:2]=[S:3])S1
broken C1-C2, S3-H4; formed C1-H4
ΔE -23.5 ± 0.6 kcal/mol   barrier 50.4 ± 2.1 kcal/mol

S[C@H]1N2[C@]1(Br)C[C@H:2]([CH3:1])[S:3]2>>S[C@H]1N([SH:3])[C@]1(Br)C[CH:2]=[CH2:1]
broken C1-H4, C2-S3; formed S3-H4
ΔE 21.4 ± 0.6 kcal/mol   barrier 69.4 ± 0.7 kcal/mol

NC1=N[C:2]SC1.O[CH2:1]CC(=S)Cl>>NC1=N[C@@H:2]([C@H:1](O)CC(=S)Cl)SC1
broken C1-H3; formed C1-C2, H3-C2
ΔE -63.7 ± 0.8 kcal/mol   barrier 40.5 ± 0.8 kcal/mol

CCN[C:1]12N[PH:3]1=[N:2]2.OC/C([NH2:4])=[CH:5]/F>>CCN[C:1]1([CH:5](F)C(CO)=[NH:4])N[PH:3][NH:2]1
broken C1-P3, N4-H6; formed C1-C5, N2-H6
ΔE -7.6 ± 0.9 kcal/mol   barrier 40.7 ± 0.9 kcal/mol

N/[C:3](CO)=[CH:4]\F.N1=[PH]2NC12N[CH2:2][CH3:1]>>N[C:3](CO)([CH2:2]NC12N=[PH]1N2)[CH:4](F)[CH3:1]
broken C1-C2; formed C1-C4, C2-C3
ΔE -24.6 ± 0.9 kcal/mol   barrier 96.3 ± 2.2 kcal/mol

N1[BH:1][C@H]2O[C@@H:2]1[S:3]2.NC1=C(F)[SiH2:4]1>>NC1=C(F)[Si@@H:4]1[S:3][C@@H]1O[CH:2]=[NH+][BH2-:1]1
broken C2-S3, Si4-H5; formed B1-H5, S3-Si4
ΔE -58.8 ± 0.8 kcal/mol   barrier -0.7 ± 0.8 kcal/mol

CC(/C(F)=[CH:2]\C[PH2:3])=[O:1]>>C/C(=C(\F)[CH:2]1C[PH:3]1)[OH:1]
broken P3-H4; formed O1-H4, C2-P3
ΔE 9.6 ± 0.6 kcal/mol   barrier 43.4 ± 0.6 kcal/mol

CC(/C(F)=C\[CH2:2][PH2:3])=[O:1]>>C/C(=C(\F)C=[CH2:2])[O:1][PH2:3]
broken C2-P3; formed O1-P3
ΔE 9.2 ± 0.6 kcal/mol   barrier 44.5 ± 0.6 kcal/mol

C[C:1](/C(F)=C\C[PH2:3])=[O:2]>>C[C:1]1([OH:2])C(F)=CC[PH:3]1
broken P3-H4; formed C1-P3, O2-H4
ΔE -5.1 ± 0.6 kcal/mol   barrier 51.5 ± 0.6 kcal/mol

CC(=O)/[C:1]([F:2])=[CH:3]\CP>>CC(=O)[C:1]#[C:3]CP.[FH:2]
broken C1-F2, C3-H4; formed F2-H4
ΔE 25.7 ± 0.6 kcal/mol   barrier 75.1 ± 0.6 kcal/mol

C=C1CC=C[C:1](Br)(NN)[S:2]1>>C=C(C/C=C\[C:1](Br)=[NH+]\N)[S-:2]
broken C1-S2
ΔE 37.4 ± 0.7 kcal/mol   barrier 39.6 ± 0.8 kcal/mol

N[NH:3][C:2]1(Br)C=CCC(=[CH2:1])[S:4]1>>N/[N:3]=[C:2](Br)/C=C\CC([CH3:1])=[S:4]
broken C2-S4, N3-H5; formed C1-H5
ΔE 0.7 ± 0.7 kcal/mol   barrier 41.2 ± 0.7 kcal/mol

C=C1SC(Br)([NH:2]N)C=C[CH2:1]1>>C=C1SC(Br)([NH2+:2]N)C=C[CH-:1]1
broken C1-H3; formed N2-H3
ΔE 40.0 ± 0.8 kcal/mol   barrier 44.1 ± 0.7 kcal/mol

NN[C:3]1(Br)C=[CH:2]CC(=[CH2:1])[S:4]1>>NN/[C:3](Br)=C\[CH:2]1CC(=[S:4])[CH2:1]1
broken C3-S4; formed C1-C2
ΔE 22.4 ± 0.7 kcal/mol   barrier 53.2 ± 0.7 kcal/mol